Calculated start, saddle point and product (gas phase, electronic energies; ±3 kJ/mol)

C[C@H]1OC(O)=N[C@@H]1CC=O → C[C@H]1OC(=O)N[C@@H]1CC=O ([1,3] hydrogen shift)

Reactant (Å):
C 1.222 0.121 2.028
C 0.743 0.626 0.694
O 1.864 0.738 -0.221
C 1.421 0.211 -1.368
O 2.282 0.358 -2.365
N 0.288 -0.363 -1.424
C -0.231 -0.309 -0.054
C -1.674 0.178 -0.014
C -2.581 -0.778 -0.740
O -3.459 -1.407 -0.196
H 0.377 0.044 2.712
H 1.671 -0.865 1.917
H 1.956 0.796 2.461
H 0.318 1.628 0.783
H 1.895 -0.087 -3.126
H -0.187 -1.315 0.379
H -2.021 0.271 1.016
H -1.722 1.154 -0.502
H -2.387 -0.896 -1.817

Transition state (Å), 176 kJ/mol above it:
C 1.181 0.177 2.036
C 0.776 0.664 0.673
O 1.972 0.803 -0.167
C 1.606 0.332 -1.342
O 2.269 0.231 -2.417
N 0.407 -0.179 -1.457
C -0.161 -0.290 -0.119
C -1.621 0.129 -0.036
C -2.495 -0.804 -0.831
O -3.382 -1.465 -0.347
H 0.293 0.064 2.659
H 1.678 -0.788 1.959
H 1.852 0.884 2.517
H 0.328 1.659 0.722
H 1.080 -0.399 -2.589
H -0.056 -1.312 0.264
H -1.967 0.131 0.998
H -1.713 1.136 -0.454
H -2.267 -0.866 -1.908

Product (Å), at -57 kJ/mol:
C 1.117 0.253 2.026
C 0.802 0.692 0.621
O 2.012 0.763 -0.148
C 1.766 0.357 -1.421
O 2.580 0.374 -2.296
N 0.447 -0.051 -1.503
C -0.091 -0.266 -0.173
C -1.570 0.077 -0.050
C -2.432 -0.873 -0.835
O -3.259 -1.599 -0.342
H 0.198 0.159 2.604
H 1.625 -0.710 2.013
H 1.760 0.980 2.516
H 0.351 1.689 0.614
H 0.252 -0.688 -2.256
H 0.079 -1.294 0.167
H -1.882 0.039 0.994
H -1.719 1.088 -0.439
H -2.262 -0.885 -1.928

Changing bonds at start, saddle and product (Å; atoms numbered as listed): O5–H15 0.96, 1.36, 2.56; N6–H15 2.36, 1.34, 1.01